Loss of hydrogen fluoride, calculated (gas phase, no zero-point energy; closed-shell steps only; ±0.03 eV)

barrier in eV
C[C@@H](Cl)[C@@](C)(F)[C@H](F)CN → C[C@@H](Cl)[C@@](C)(F)/C=C/N.F: 2.78
C=C=C(C)[SiH](C)CF → C=C=C(C)[Si](=C)C.F: 3.34
CC1(F)C=COC1 → C=C1C=COC1.F: 2.14
C[C@@H]1CC[C@@H](C)C1(F)Cl → C[C@@H]1C[C@H]2[C@@H](C)[C@@]12Cl.F: 3.96
COP(C)[C@@H]([SiH3])[C@@](F)([SiH3])Br → COP(C)C([SiH3])C(=[SiH2])Br.F: 2.93
CC/C=C/C(O)F → CCC=C=CO.F: 2.90